Ring opening: 6 computed examples (electronic energies, gas phase)

(reaction energy, barrier; kcal/mol)
OCC1=CNC1>>C=C(C=N)CO  -23.8 ± 0.4  29.4 ± 0.4
CCNCC1=NC(N)C1>>C=C(CNCC)/N=C/N  -12.2 ± 0.6  26.4 ± 0.6
CN[C@@]1(C)C=C[C@]1(C)F>>CN/C(C)=C/C=C(\C)F  -15.2 ± 0.7  25.7 ± 0.6
CCP[C@@]1([C@@H](C)N)CN1>>[CH2-]/[NH+]=C(\PCC)C(C)N  +15.8 ± 0.6  43.0 ± 0.6
CC1=C2[C@@H](C)N[C@@H]2C1>>C=C(C)C1=CNC1C  -35.6 ± 0.6  24.8 ± 0.6
C=C(PO)C1(C)NN1S>>C=C(PO)[C-](C)/[NH+]=N\S  +1.6 ± 0.6  32.3 ± 2.1